Reactions found by calculation (gas phase, no zero-point energy; relative to separate molecules; from a machine-learned potential, ±4 kJ/mol)

C=C/N=C\[CH:2]=[O:3].O1[C@H]2ON2[C@H]1[NH2:1]>>C=C/N=C\[C@@H:2]([NH:1][C@H]1O[C@H]2ON21)[OH:3]
broken N1–H4; formed N1–C2, H4–O3
barrier 156 kJ/mol; energy change -43 kJ/mol

O1[C@H]2ON2[C@H]1[NH2:1].O=C/[CH:3]=N\C=[CH2:2]>>O=C[C@H:3](/N=C\[CH3:2])[NH:1][C@H]1O[C@H]2ON21
broken N1–H4; formed N1–C3, H4–C2
barrier 170 kJ/mol; energy change -79 kJ/mol